[1,6] hydrogen shift, calculated barrier and reaction energy (gas phase, electronic energies; machine-learned potential, ±0.7 kcal/mol)

barrier, reaction energy in kcal/mol
- N#CCC(C=[OH+])[N+](=O)[O-] → [NH+]#CCC(C=O)[N+](=O)[O-]: 10.3, -17.4
- COCC1(CCl)C=CC=[O+]1 → C=[O+]CC1(CCl)C=CCO1: 36.0, 17.8
- C=C(F)/C(N)=C\OC → C=[O+][CH-]/C(N)=C(\C)F: 44.4, 40.1
- CN=C=C(O)C1=C(C)COC1 → C=N[C]/C(O)=C1/COCC1C: 53.0, 13.3